Calculated reactions, lowest barriers found (gas phase, electronic energies; reactants and products apart; closed-shell steps only; machine-learned potential)

reaction, reaction energy, barrier (kcal/mol)
CC#COC(NS)NOC>>CC=C=O.CO/N=C\NS,-18 ± 1,20 ± 1
CC#COC(NS)NOC>>CC#CO.CO/[NH+]=C/N[S-],+18 ± 1,30 ± 1
ClC1C=C1.O=COC1NS1>>Cl[C@H]1C=C[C@@H](O[C@H]2NS2)O1,-47 ± 1,37 ± 1
ClC1C=C1.O=COC1NS1>>O[C@H](O[C@@H]1NS1)[C@H]1C=C1Cl,-3 ± 1,44 ± 1
ClC1C=C1.O=COC1NS1>>O[C@H](O[C@@H]1NS1)[C@@H]1C=C1Cl,-2 ± 1,44 ± 1
CC#C[C@H](C)[C@H](C)C1NN1>>C=CC1NN1.CC=C=CC,+31 ± 1,61 ± 1
CC#C[C@H](C)[C@H](C)C1NN1>>CC#C[C@H](C)[C@H](C)/C=N/N,-14 ± 1,83 ± 2
CCCOC(C)CNC>>C=CCNC.CCCO,+19 ± 1,70 ± 1
CC1(C)C(O)CC1(N)N>>CC1(C)C(=N)CC1O.N,+13 ± 1,58 ± 1
CC1(C)C(O)CC1(N)N>>CC1(C)C(N)=CC1O.N,+16 ± 1,71 ± 1
CC1(C)C(O)CC1(N)N>>CC1(C)C=CC1(N)N.O,+21 ± 1,74 ± 1
CC1(C)C(O)CC1(N)N>>CC(C)C(N)(N)CC=O,-9 ± 1,77 ± 1
CC1(C)C(O)CC1(N)N>>CC(N)(N)C(C)(C)C=O,-12 ± 1,78 ± 1
CC(=O)SO.S=C1CCOO1>>CC(O)(SO)SC1=CCOO1,+11 ± 1,32 ± 1
CC(=O)SO.S=C1CCOO1>>CC(=O)SOC1(S)CCOO1,-3 ± 1,34 ± 1
CC(=O)SO.S=C1CCOO1>>C=C(OC1(S)CCOO1)SO,+15 ± 1,37 ± 1
CC(=O)SO.S=C1CCOO1>>CC(=O)SOC(=S)CCOO,+1 ± 1,42 ± 1